Isomers by computed energy, kcal/mol (gas phase, no zero-point energy; best shapes found)

isomer,energy
COCC1=C(C)C(N)C1=O,0.0
C=C=C(COC)C(=O)CN,13.0 ± 0.7
C#C/C(COC)=C(/O)CN,20.5 ± 0.7

isomer,energy
CCCC(C)(C)F,0.0
CCC(C)(F)CC,0.4 ± 0.5
CCC(C)(C)CF,5.6 ± 0.5

isomer,energy
COCC(=O)[O-],0.0
COC(=O)C[O-],28.0 ± 0.2
CO/C=C(\[O-])O,32.2 ± 0.2

isomer,energy
C=C1COC(CC)=NC1C,0.0
C=C1C=NC(C)(CC)OC1,4.5 ± 0.7
C=C(C=O)C/N=C(/C)CC,9.9 ± 0.7
C=C(/C=N\C(=C)CC)CO,24.6 ± 0.7